Lowest calculated barriers found (gas phase, no zero-point energy; relative to the pair in contact; products in contact; ±0.4 kcal/mol)

From CC#[O+].CF
1. C/[O+]=C(/C)F; barrier 40.7 kcal/mol   energy change -6.8 kcal/mol
2. C=C=[OH+].CF; barrier 56.0 kcal/mol   energy change 33.4 kcal/mol  (hydrogen shift, carried by another molecule)